Isomers by computed energy, kcal/mol (electronic energies, gas phase; best shapes found)

C/C=C\C=C\C(C)Cl  0.0
C/C=C/C=C/CCCl  1.0 ± 0.6
CC/C=C\[C@H]1C[C@H]1Cl  15.1 ± 0.6

C/C=C\C=C\c1ccc(C#N)cc1  0.0
C=C(/C=C\C)c1ccc(C#N)cc1  4.0 ± 0.9
C=C[C@H]1C[C@@H]1c1ccc(C#N)cc1  13.0 ± 0.9

CC[C@H]1P[C@@H]1[SiH3]  0.0
CC/C=C/P[SiH3]  0.9 ± 0.4
C/C=C\C([SiH3])P  6.6 ± 0.4
CC/C(P)=C/[SiH3]  7.0 ± 0.4
CCC(P)C=[SiH2]  27.2 ± 0.4

C=C/C=C(/C)c1ccccc1  0.0
C=CCC(=C)c1ccccc1  5.7 ± 0.4
C=C[C@H]1C[C@H]1c1ccccc1  11.9 ± 0.4
C=C=CC(C)c1ccccc1  16.9 ± 0.4
C[C@@H]1[C@H]2C[C@@]12c1ccccc1  26.1 ± 0.4

C=C(C(N)=S)C(C)C  0.0
CC(=C=N)SC(C)C  20.8 ± 0.6
C=C=C(N)SC(C)C  30.9 ± 0.6

CC1=C(O)CCP=C1  0.0
CC1=C(O)C2CP2C1  2.9 ± 0.6
CC1=CPCC=C1O  3.9 ± 0.6
CC1=C(O)C=CPC1  4.8 ± 0.6
C=C/C(O)=C(/C)C=P  23.1 ± 0.6